[R]C(O)=CC(=O)CC(F)(F)F ([1,5] hydrogen shift): calculated barriers against R (gas phase, no zero-point energy; lowest routes found; from a machine-learned potential, ±0.9 kcal/mol)

R = propargyl: C#CC/C(O)=C/C(=O)CC(F)(F)F → C#CCC(=O)/C=C(\O)CC(F)(F)F

| R | barrier relative to R = H (kcal/mol) | reaction energy (kcal/mol) |
|---|---|---|
| methylthio | -3.6 | -6.1 |
| propargyl | -0.6 | +0.4 |
| cyclobutyl | -0.3 | +0.4 |
| difluoromethyl | -0.3 | -0.2 |
| H | 0.0 | +0.9 |
(R = H: 4.3 kcal/mol)